Loss of hydrogen bromide, calculated (electronic energies, gas phase; products apart, ions in contact; closed-shell steps only; from a machine-learned potential, ±0.5 kcal/mol)

(barrier, reaction energy; kcal/mol)
C=C1CCC=C1C(S)Br | Br.C=C1CCC=C1C=S | 31.9 | 14.3
CC(=O)OC(C)Br | Br.C=COC(C)=O | 44.9 | 22.6
CS[C@@]1(Br)C[C@H]1C | Br.CSC1=CC1C | 46.7 | 40.6
CCC(Cl)(Br)C=N | Br.C/C=C(\Cl)C=N | 49.5 | 13.3
OC(=[OH+])CBr | Br.[OH+]=C1CO1 | 63.9 | 54.3
C#CCC(CBr)OC(C)=O | Br.C#CCC(=C)OC(C)=O | 65.6 | 22.8